Computed reactions, easiest found (gas phase, electronic energies; relative to separate molecules; products apart, ions in contact; closed-shell steps only)

From C[C@@]1(O)O[C@@H]1OP
1. CC(=O)C(O)OP; barrier 28 ± 1 kcal/mol, reaction energy -18 ± 1 kcal/mol
2. CC(O)C(=O)OP; barrier 35 ± 1 kcal/mol, reaction energy -29 ± 1 kcal/mol
3. CC(O)(C=O)OP; barrier 40 ± 1 kcal/mol, reaction energy -13 ± 1 kcal/mol
4. C=C(O)C(O)OP; barrier 43 ± 1 kcal/mol, reaction energy -6 ± 1 kcal/mol

From CC1(C)CON1
1. C=O.CC(C)=N; barrier 38 ± 2 kcal/mol, reaction energy -30 ± 1 kcal/mol  (retro-[2+2] cycloaddition)

From CC1(C=O)CCCCC1=O
1. C=CCCC(=O)/C(C)=C\O; barrier 61 ± 1 kcal/mol, reaction energy 17 ± 1 kcal/mol
2. C=CCC/C(O)=C(\C)C=O; barrier 72 ± 1 kcal/mol, reaction energy 19 ± 1 kcal/mol
3. CC(=C=O)CCCCC=O; barrier 75 ± 1 kcal/mol, reaction energy 27 ± 1 kcal/mol
4. C=CCC(C)(C=O)C(=C)O; barrier 76 ± 1 kcal/mol, reaction energy 33 ± 1 kcal/mol

From N#CC1=N[C@@H]2SSN[C@H]12
1. N#CC(/C=[NH+]\[S-])=N/C=S; barrier 30 ± 1 kcal/mol, reaction energy 22 ± 1 kcal/mol
2. [NH+]#CC1=N[C@@H]2SS[N-][C@H]12; barrier 65 ± 1 kcal/mol, reaction energy 61 ± 2 kcal/mol  ([1,5] hydrogen shift)
3. C1=CSSN1.N#CC#N; barrier 72 ± 2 kcal/mol, reaction energy 18 ± 1 kcal/mol  (retro-[2+2] cycloaddition)
4. N#CC1=NCSSN=C1; barrier 82 ± 1 kcal/mol, reaction energy 5 ± 1 kcal/mol
5. N#C/C=N/C1C=NSS1; barrier 85 ± 1 kcal/mol, reaction energy -7 ± 1 kcal/mol

From O=[N+]([O-])c1ccc(CO[O-])cc1
1. [O-][N+]([O-])=C1C=CC2(C=C1)COO2; barrier 6 ± 1 kcal/mol, reaction energy 4 ± 1 kcal/mol  (ring closure (ring of 4))
2. [O-][N+]([O-])=C1C=C=C(COO)C=C1; barrier 12 ± 1 kcal/mol, reaction energy 12 ± 1 kcal/mol  ([1,5] hydrogen shift)
3. O=Cc1ccc([N+](=O)[O-])cc1.[OH-]; barrier 20 ± 1 kcal/mol, reaction energy -46 ± 1 kcal/mol  (loss of hydroxide)
4. O=NOc1ccc(CO[O-])cc1; barrier 67 ± 1 kcal/mol, reaction energy 8 ± 1 kcal/mol  ([1,2] shift of a group)

From ONC1(O)CCS1
1. O=C(CCS)NO; barrier 22 ± 1 kcal/mol, reaction energy -18 ± 1 kcal/mol
2. O/N=C(\O)CCS; barrier 27 ± 1 kcal/mol, reaction energy -16 ± 1 kcal/mol
3. NO.O=C1CCS1; barrier 37 ± 1 kcal/mol, reaction energy 3 ± 1 kcal/mol
4. O.O/N=C1\CCS1; barrier 58 ± 1 kcal/mol, reaction energy 4 ± 1 kcal/mol  (loss of water)
5. CCSC(=O)NO; barrier 69 ± 1 kcal/mol, reaction energy -20 ± 1 kcal/mol

From C[Si@@]1(O)C[C@@H]1S.F[C@H]1C[C@@H]2S[C@@H]21
1. C[Si@@](O)(CC=S)[C@@H]1[C@@H](F)C[C@@H]1S; barrier 47 ± 1 kcal/mol, reaction energy -47 ± 1 kcal/mol

From NCCO[O-]
1. C=N.C=O.[OH-]; barrier 32 ± 2 kcal/mol, reaction energy -34 ± 1 kcal/mol
2. NCC=O.[OH-]; barrier 33 ± 1 kcal/mol, reaction energy -55 ± 1 kcal/mol  (loss of hydroxide)
3. NCOC[O-]; barrier 68 ± 1 kcal/mol, reaction energy -61 ± 1 kcal/mol

From [BH3-]O[N+](=O)/C=C\c1ccncc1
1. BO/[N+]([O-])=C\Cc1ccncc1; barrier 18 ± 1 kcal/mol, reaction energy -40 ± 1 kcal/mol  ([1,5] hydrogen shift)

From CC(=O)C(CN)OCN
1. C[C@@]1(O)NC[C@H]1OCN; barrier 52 ± 1 kcal/mol, reaction energy 13 ± 1 kcal/mol
2. C=N.CC(=O)C(O)CN; barrier 56 ± 1 kcal/mol, reaction energy 15 ± 1 kcal/mol
3. C/C(O)=C(/CN)OCN; barrier 69 ± 1 kcal/mol, reaction energy 8 ± 1 kcal/mol  ([1,3] hydrogen shift)
4. C=C(O)C(CN)OCN; barrier 73 ± 1 kcal/mol, reaction energy 13 ± 1 kcal/mol  ([1,3] hydrogen shift)
5. C.NCC1OCNC1=O; barrier 78 ± 1 kcal/mol, reaction energy -7 ± 1 kcal/mol  (loss of methane)

From OC=C1CNC1.[C-]#[N+]C(=N)C(F)=C=O
1. [C-]#[N+]C(=N)C(F)C(=O)C1(C=O)CNC1; barrier 12 ± 1 kcal/mol, reaction energy -50 ± 1 kcal/mol  (addition)

From C=CC1C=CCOO1
1. C[C@@H]1[C@@H]2C=COO[C@H]12; barrier 49 ± 1 kcal/mol, reaction energy 5 ± 1 kcal/mol
2. C=C/C(O)=C/CC=O; barrier 55 ± 1 kcal/mol, reaction energy -64 ± 1 kcal/mol
3. C=CC(=O)C/C=C\O; barrier 58 ± 1 kcal/mol, reaction energy -66 ± 1 kcal/mol